Calculated reactions (gas phase, no zero-point energy; reactants and products apart; closed-shell steps only; from a machine-learned potential)

BrC1S[C:2]1=[O:1].C/[C:3](C=O)=N/[OH:4]>>C[C@@:3](C=O)(N=[O:4])[O:1][C@H:2]1S[C@H]1Br
broken O4–H5; formed O1–C3, C2–H5
barrier 254 ± 3 kJ/mol, ΔE +54 ± 3 kJ/mol

---

CC(F)(CO)/C(=[N:1]\C)[NH2:2]>>CC(F)(CO)C([NH:1]C)=[NH:2]
broken N2–H3; formed N1–H3
barrier 182 ± 3 kJ/mol, ΔE -18 ± 3 kJ/mol

C/[N:1]=C(/N)[C:2](C)(F)[CH2:3][OH:4]>>C[NH:1]/C(N)=[C:2](/C)F.[CH2:3]=[O:4]
broken C2–C3, O4–H5; formed N1–H5
barrier 188 ± 3 kJ/mol, ΔE +139 ± 3 kJ/mol

C/N=C(/N)[C:1](C)([F:2])[CH2:3]O>>C/N=C(N)\[C:1](C)=[CH:3]/O.[FH:2]
broken C1–F2, C3–H4; formed F2–H4
barrier 265 ± 3 kJ/mol, ΔE +29 ± 3 kJ/mol

C[C:2](F)(/C(N)=N\[CH3:1])[CH2:3]O>>C/[C:2](F)=C(\N)N=[CH2:1].O[CH3:3]
broken C1–H4, C2–C3; formed C3–H4
barrier 365 ± 3 kJ/mol, ΔE +153 ± 3 kJ/mol

---

C=C(N=[C:1]=C=N[CH3:2])OC>>C=C(/N=[CH:1]/[C]N=[CH2:2])OC
broken C2–H3; formed C1–H3
barrier 189 ± 3 kJ/mol, ΔE 0 ± 3 kJ/mol

---

CC[C@@]1([SiH3])CO[C@@H:2]([SH:3])[O:1]C1>>CCC([SiH3])(CO[CH:2]=[S:3])C[OH:1]
broken O1–C2, S3–H4; formed O1–H4
barrier 163 ± 3 kJ/mol, ΔE +10 ± 3 kJ/mol

---

FC1=N[O:1]C[BH-]1[S+]=C=C=C1[CH2:2][O:3]1>>FC1=N[O+:1]2C[BH-]1SC#CC(=[O:3])[CH2:2]2
broken C2–O3; formed O1–C2
barrier 17 ± 4 kJ/mol, ΔE -114 ± 4 kJ/mol

FC1=NOC[BH-:1]1[S+]=C=C=[C:2]1CO1>>FC1=NOC[B:1]1SC#C[CH:2]1CO1
broken B1–H3; formed H3–C2
barrier 153 ± 4 kJ/mol, ΔE -143 ± 4 kJ/mol

---

CS[N:1]1[CH2:2]CCC(=[O:3])[O:4]1>>CS/[N:1]=[CH:2]/CCC([OH:3])=[O:4]
broken N1–O4, C2–H5; formed O3–H5
barrier 150 ± 3 kJ/mol, ΔE -155 ± 3 kJ/mol

C[S:1][N:2]1CCC[C:3](=O)[O:4]1>>C[S:1][C:3](=O)CCC[N:2]=[O:4]
broken S1–N2, C3–O4; formed S1–C3
barrier 204 ± 3 kJ/mol, ΔE +43 ± 3 kJ/mol

O=C1CCC[N:3]([S:2][CH3:1])O1>>O=C1CCC[NH:3]O1.[CH2:1]=[S:2]
broken C1–H4, S2–N3; formed N3–H4
barrier 235 ± 3 kJ/mol, ΔE +81 ± 3 kJ/mol

CS[N:1]1[CH2:2]CCC(=O)[O:3]1>>CS[NH:1][CH:2]1CCC(=O)[O:3]1
broken N1–O3, C2–H4; formed N1–H4, C2–O3
barrier 244 ± 3 kJ/mol, ΔE -171 ± 3 kJ/mol

CSN1CC[CH2:1][C:2](=O)[O:3]1>>CSN(CC[CH:1]=[C:2]=O)[OH:3]
broken C1–H4, C2–O3; formed O3–H4
barrier 309 ± 3 kJ/mol, ΔE +128 ± 3 kJ/mol

C1CN(S[CH3:1])O[C:2](=[O:3])C1>>C1CN2O[C:2]([OH:3])(C1)[CH2:1]S2
broken C1–H4; formed C1–C2, O3–H4
barrier 337 ± 3 kJ/mol, ΔE +6 ± 3 kJ/mol

---

C/[C:2](C[C:3](C=O)=[CH2:4])=C(/Cl)C=[CH2:1]>>C[C@@:2]12C[C@:3]1(C=O)[CH2:4][CH2:1]C=C2Cl
formed C1–C4, C2–C3
barrier 195 ± 3 kJ/mol, ΔE -48 ± 3 kJ/mol

C=C/C(Cl)=C(\C)[CH2:1][C:2](C=O)=[CH2:3]>>C=C/C(Cl)=C(\C)[C@H:1]1[C@@H:2](C=O)[CH2:3]1
broken C1–H4; formed C1–C3, C2–H4
barrier 308 ± 3 kJ/mol, ΔE +32 ± 3 kJ/mol

C=C/C(Cl)=C(/CC(C=[O:3])=[CH2:2])[CH3:1]>>C=C/C(Cl)=C1/C/C(=C/[OH:3])[CH2:2][CH2:1]1
broken C1–H4; formed C1–C2, O3–H4
barrier 361 ± 4 kJ/mol, ΔE -21 ± 3 kJ/mol

---

CN1C[C@H:1]2[C@@H]1[C@:2]2(C)[OH:3]>>CN1C[CH2:1]C1[C:2](C)=[O:3]
broken C1–C2, O3–H4; formed C1–H4
barrier 253 ± 2 kJ/mol, ΔE -131 ± 2 kJ/mol

---

CC(C)(C)C([OH:1])=[S:2]>>CC(C)(C)C(=[O:1])[SH:2]
broken O1–H3; formed S2–H3
barrier 118 ± 2 kJ/mol, ΔE -9 ± 2 kJ/mol

C[C:1](C)(C)[C:2](=S)[OH:3]>>C[CH:1](C)C.S=[C:2]=[O:3]
broken C1–C2, O3–H4; formed C1–H4
barrier 331 ± 2 kJ/mol, ΔE -31 ± 2 kJ/mol

C[C:1](C)(C(O)=[S:3])[CH3:2]>>C[C:1](C)=C(O)[S:3][CH3:2]
broken C1–C2; formed C2–S3
barrier 400 ± 9 kJ/mol, ΔE +68 ± 2 kJ/mol

CC(C)([CH3:1])[C:2](=S)[OH:3]>>CC1(C)[CH2:1][C:2]1=S.[OH2:3]
broken C1–H4, C2–O3; formed C1–C2, O3–H4
barrier 401 ± 2 kJ/mol, ΔE +185 ± 2 kJ/mol

---

CN[C@H](C)[C@@H:1]([NH2:2])[NH:3]N>>CNC(C)/[CH:1]=[N:3]/N.[NH3:2]
broken C1–N2, N3–H4; formed N2–H4
barrier 228 ± 2 kJ/mol, ΔE +25 ± 2 kJ/mol

CN[C@H](C)[C@@H:1]([NH2:2])[NH:3]N>>CNC(C)[CH:1]=[NH:2].N[NH2:3]
broken C1–N3, N2–H4; formed N3–H4
barrier 238 ± 2 kJ/mol, ΔE +79 ± 2 kJ/mol

---

C/[CH:2]=[CH:3]/C(N)P.C1NC([NH2:1])O1>>C[CH2:2][C@@H:3]([C@@H](N)P)[NH:1][C@H]1NCO1
broken N1–H4; formed N1–C3, H4–C2
barrier 272 ± 3 kJ/mol, ΔE -72 ± 3 kJ/mol

---

C/[CH:3]=C1/N[S:4]1.O[C:1]1=[CH:2]NC1Br>>C[CH:3]1[C-]2N[S+:4]2[C:1]2(O)C(Br)N[CH:2]21
formed C1–S4, C2–C3
barrier 125 ± 4 kJ/mol, ΔE -20 ± 3 kJ/mol